Calculated reactions, lowest barriers found (electronic energies, gas phase; products apart; closed-shell steps only; machine-learned potential)

CSC1=C(CO)C1C(N)=O

| product | barrier (kcal/mol) | reaction energy (kcal/mol) |
|---|---|---|
| CSC1=C(CO)C1C(=N)O | 48.7 ± 0.7 | 14.3 ± 0.7 |
| C/[S+]=C1/[C@@H](CO)[C@@H]1C(=N)[O-] | 52.9 ± 0.7 | 46.3 ± 0.7 |
| C=S.NC(=O)CC#CCO | 61.8 ± 0.7 | 18.0 ± 0.7 |
| C[C@@]12S[C@]1(CO)[C@H]2C(N)=O | 70.3 ± 2.1 | -4.1 ± 0.7 |


O=C=NCc1ccc(C(F)(F)F)cc1

| product | barrier (kcal/mol) | reaction energy (kcal/mol) |
|---|---|---|
| O=C1N=C[C@@H]2C=CC(C(F)(F)F)=C[C@@H]12 | 80.0 ± 1.0 | 35.9 ± 1.0 |
| O=C=N/C=C1/C=CC(C(F)(F)F)=CC1 | 102.4 ± 1.0 | 23.5 ± 1.0 |


C[C@@H](C=S)[C@](C)(C#N)NN

| product | barrier (kcal/mol) | reaction energy (kcal/mol) |
|---|---|---|
| C[C@H]1[C@H]([S-])[NH2+]N[C@@]1(C)C#N | 12.7 ± 0.7 | 5.1 ± 0.7 |
| C/C=C\SN=C=C(C)NN | 51.9 ± 0.8 | 36.5 ± 0.7 |
| C/C(=C/S)C(C)(C#N)NN | 66.2 ± 0.7 | 2.5 ± 0.7 |
| C[C@H]1C(=S)N[C][C@]1(C)NN | 82.4 ± 0.8 | 22.2 ± 0.7 |
| C[C@@H](C=S)[C@@]1(C)NNC1=N | 87.2 ± 0.7 | 10.8 ± 0.7 |